Calculated reactions, lowest barriers found (gas phase, electronic energies; products apart, ions in contact; closed-shell steps only; machine-learned potential)

reaction, barrier, reaction energy (kcal/mol)
N#CN1CSC1F>>C=S.N#C/N=C/F,49.8 ± 0.5,17.5 ± 0.5
N#CN1CSC1F>>C=NC#N.FC=S,52.9 ± 0.5,17.5 ± 0.5
N#CN1CSC1F>>N#CC(F)N1CS1,92.9 ± 0.7,12.3 ± 0.5
CCC(C)(CS)CBr>>CCC(Br)(CC)CS,58.0 ± 0.6,-1.4 ± 0.6
CCC(C)(CS)CBr>>C=S.CCC(C)CBr,80.1 ± 0.6,27.7 ± 0.6
CCC(C)(CS)CBr>>C/C=C(/C)CBr.CS,82.8 ± 2.1,22.3 ± 0.6
CCC(C)(CS)CBr>>CCC(C)(C=S)CBr.[H][H],84.7 ± 0.6,35.6 ± 0.6
CCC(C)(CS)CBr>>CCCC(C)(S)CBr,88.0 ± 0.6,-0.1 ± 0.6
CCC(C)(CS)CBr>>C.CC/C(=C\S)CBr,88.7 ± 0.6,18.2 ± 0.6
CCC(C)(CS)CBr>>C/C(=C\S)CBr.CC,89.5 ± 2.1,20.7 ± 0.6
CCC(C)(CS)CBr>>C=C(CC)CS.CBr,107.7 ± 0.6,24.1 ± 0.6
C/C=C(\OC)C(O)F>>C/C=C(/C=O)OC.F,42.0 ± 0.6,7.8 ± 0.6
C/C=C(\OC)C(O)F>>CCC(F)(C=O)OC,49.9 ± 0.6,-6.2 ± 0.6
C/C=C(\OC)C(O)F>>CC(C)C(=O)C(O)F,77.3 ± 2.1,-22.9 ± 0.6
C/C=C(\OC)C(O)F>>C=C/C(=C\F)OC.O,93.0 ± 0.6,21.9 ± 0.6
CC(F)/C=C/N>>C/C=C/C(N)F,44.2 ± 0.4,-2.0 ± 0.4
CC(F)/C=C/N>>C=C/C=C/N.F,50.9 ± 0.4,12.4 ± 0.4
CC(F)/C=C/N>>C/C=C\C=N.F,54.8 ± 0.5,11.9 ± 0.4
CC(F)/C=C/N>>CC(F)CC=N,65.1 ± 0.4,-1.2 ± 0.4
CC(F)/C=C/N>>CC(F)/[C-]=C/[NH3+],73.7 ± 0.4,67.5 ± 0.4
CC(F)/C=C/N>>CC=C=CN.F,73.8 ± 0.4,29.4 ± 0.4
CC(C)CC(=O)C([O-])C(F)(F)F>>CC(C)/C=C(\[O-])C(O)C(F)(F)F,18.6 ± 0.8,-6.9 ± 0.8
CC(C)CC(=O)C([O-])C(F)(F)F>>CC(C)CC(=O)O[CH-]C(F)(F)F,23.5 ± 0.8,13.9 ± 0.8
CC(C)CC(=O)C([O-])C(F)(F)F>>CC(C)C/C([O-])=C(\O)C(F)(F)F,46.1 ± 0.9,2.8 ± 0.8
CC(C)CC(=O)C([O-])C(F)(F)F>>C=C([O-])C(OC(C)C)C(F)(F)F,73.5 ± 0.9,12.1 ± 0.8
CC(C)CC(=O)C([O-])C(F)(F)F>>CC(C)COC([C-]=O)C(F)(F)F,77.2 ± 0.9,44.5 ± 0.9
COc1ccc(C([O-])C(C)=O)cc1>>C=C([O-])C(O)c1ccc(OC)cc1,17.4 ± 0.5,-5.3 ± 0.5
COc1ccc(C([O-])C(C)=O)cc1>>COc1c[c-]c(C(O)C(C)=O)cc1,18.3 ± 0.5,16.5 ± 0.5
COc1ccc(C([O-])C(C)=O)cc1>>COc1ccc(/C(O)=C(/C)[O-])cc1,41.1 ± 0.6,-3.6 ± 0.5
COc1ccc(C([O-])C(C)=O)cc1>>COC1=C[C@H]2O[C@@H](C(C)=O)C2=C[CH-]1,47.9 ± 0.5,47.6 ± 0.5
COc1ccc(C([O-])C(C)=O)cc1>>COC1=CC([O-])/C(=C/C(C)=O)C=C1,68.3 ± 0.7,29.7 ± 0.5
COc1ccc(C([O-])C(C)=O)cc1>>COc1ccc(O/C=C(/C)[O-])cc1,69.2 ± 2.1,10.3 ± 0.5
CC(=S)C1=C=CC=CO1>>CC(=S)C#C/C=C\C=O,15.4 ± 0.6,-16.7 ± 0.6
CC(=S)C1=C=CC=CO1>>C=C([S-])c1cccc[o+]1,25.1 ± 2.1,-17.4 ± 2.1
CC(=S)C1=C=CC=CO1>>C[C@]12S[C@@H]3C=CC1=C2O3,30.6 ± 0.7,22.4 ± 0.6
CC(=S)C1=C=CC=CO1>>CC(=S)C1=C2C=CC2O1,64.3 ± 0.6,30.1 ± 0.6
CC(=S)C1=C=CC=CO1>>CC(=S)C1C=CC#CO1,78.9 ± 0.7,43.6 ± 0.7
CC(=S)C1=C=CC=CO1>>C=C1SC2C=C=C1OC2,85.4 ± 0.6,21.9 ± 0.7
S=C=C=C1CBN1>>B=N.C=C=C=C=S,53.8 ± 0.5,35.1 ± 0.5
N#CCC(=O)C[O-]>>N#C/C=C(\[O-])CO,5.0 ± 0.5,-25.9 ± 0.5
N#CCC(=O)C[O-]>>N#CC/C([O-])=C\O,42.7 ± 0.5,0.1 ± 0.5
N#CCC(=O)C[O-]>>C=C=O.C=O.[C-]#N,57.3 ± 0.6,23.8 ± 0.5
CCC1=C(C)CCC(=O)C1>>CCC1=C(C)CCC(O)=C1,66.3 ± 0.4,7.8 ± 0.4
CCC1=C(C)CCC(=O)C1>>C=C/C(C)=C(/CC)CC=O,79.2 ± 0.4,25.3 ± 0.4
CCC1=C(C)CCC(=O)C1>>C.C=C1CCC(=O)CC1=C,81.7 ± 2.0,21.6 ± 0.4
C=C[C@H](C)[C@H](CCl)CCN>>C[C@H]1CCNCC[C@H]1CCl,56.6 ± 0.7,-11.5 ± 0.7
C=C[C@H](C)[C@H](CCl)CCN>>C=CC(C)C(=C)CCN.Cl,57.6 ± 0.7,16.2 ± 0.7
C=C[C@H](C)[C@H](CCl)CCN>>C/C=C\C.NC/C=C/CCl,59.9 ± 0.7,21.2 ± 0.7
C=C[C@H](C)[C@H](CCl)CCN>>C[C@H]1CC[C@@H](N)C[C@H]1CCl,97.8 ± 0.8,-25.6 ± 0.7
C=C[C@H](C)[C@H](CCl)CCN>>C[C@H]1CC[C@H](CN)[C@H]1CCl,101.4 ± 0.7,-19.2 ± 0.7
C=C[C@H](C)[C@H](CCl)CCN>>C[C@H]1CC[C@H](Cl)[C@@H]1CCN,103.3 ± 0.7,-21.3 ± 0.7
CCCSS/C(C)=N/N>>CC(=S)NN.CCC=S,42.1 ± 0.6,18.3 ± 0.7
CCCSS/C(C)=N/N>>C/C(S)=N\N.CCC=S,74.5 ± 0.7,27.2 ± 0.6